Reactions found by calculation (gas phase, no zero-point energy; products apart; closed-shell steps only; machine-learned potential)

F[C@@]12CN1[C@@H:2](C=[CH2:1])[O:3][CH2:4]2>>FC1([CH:4]=[O:3])CN1/[CH:2]=C\[CH3:1]
broken C2–O3, C4–H5; formed C1–H5
ΔE +12 ± 3 kJ/mol, barrier 201 ± 3 kJ/mol

C=C[C@H:1]1[O:2][CH2:3][C@:4]2(F)C[N:5]12>>C=C/[CH:1]=[N:5]/C[CH:4](F)[CH:3]=[O:2]
broken C1–O2, C3–H6, C4–N5; formed C4–H6
ΔE -52 ± 3 kJ/mol, barrier 271 ± 3 kJ/mol

C=C[C@H]1OC[C@:1]2([F:2])[CH2:3][N:4]12>>C=CC1OC[C:1]([CH2:3][F:2])=[N:4]1
broken C1–F2, C3–N4; formed F2–C3
ΔE -62 ± 3 kJ/mol, barrier 274 ± 9 kJ/mol

F[C@@]12CN1[C@@H:2](C=[CH2:1])[O:3][CH2:4]2>>FC1([CH:4]=[O:3])CN1/[CH:2]=C/[CH3:1]
broken C2–O3, C4–H5; formed C1–H5
ΔE +13 ± 3 kJ/mol, barrier 324 ± 3 kJ/mol

C=C[C@H:1]1OC[C@:2]2(F)C[N:3]12>>C=C[C:1]1=[N:3]C[CH:2](F)CO1
broken C1–H4, C2–N3; formed C2–H4
ΔE -109 ± 3 kJ/mol, barrier 367 ± 9 kJ/mol

* * *

C#COC[C:1]1([Cl:2])C[C:3](=O)[O:4]1>>C#COC[C:1](C[C:3](=O)[Cl:2])=[O:4]
broken C1–Cl2, C3–O4; formed Cl2–C3
ΔE -16 ± 3 kJ/mol, barrier 178 ± 3 kJ/mol

C#COC[C:1]1(Cl)[CH2:2][C:3](=O)[O:4]1>>C#COC[C:1](Cl)=[CH2:2].O=[C:3]=[O:4]
broken C1–O4, C2–C3
ΔE -48 ± 3 kJ/mol, barrier 180 ± 3 kJ/mol

C#COC[C:1]1(Cl)[CH2:2][C:3](=O)[O:4]1>>C#COC[C:1](Cl)=[O:4].O=[C:3]=[CH2:2]
broken C1–C2, C3–O4
ΔE +95 ± 3 kJ/mol, barrier 186 ± 3 kJ/mol

C#CO[CH2:1][C:2]1([Cl:3])CC(=O)O1>>C#CO/[CH:1]=[C:2]1\CC(=O)O1.[ClH:3]
broken C1–H4, C2–Cl3; formed Cl3–H4
ΔE +102 ± 3 kJ/mol, barrier 246 ± 3 kJ/mol

C#COCC1(Cl)OC(=[O:2])[CH2:1]1>>C#COCC1(Cl)OC([OH:2])=[CH:1]1
broken C1–H3; formed O2–H3
ΔE +135 ± 3 kJ/mol, barrier 389 ± 3 kJ/mol

* * *

NC([NH:1]OC(F)(F)F)=[O:2]>>N/C(=[N:1]\OC(F)(F)F)[OH:2]
broken N1–H3; formed O2–H3
ΔE +30 ± 3 kJ/mol, barrier 185 ± 3 kJ/mol

O=C([NH2:1])[NH:2]OC(F)(F)F>>[O-]/C([NH3+:1])=[N:2]\OC(F)(F)F
broken N2–H3; formed N1–H3
ΔE +122 ± 3 kJ/mol, barrier 208 ± 3 kJ/mol

FC(F)(F)ONC(=[O:1])[NH2:2]>>FC(F)(F)ONC([OH:1])=[NH:2]
broken N2–H3; formed O1–H3
ΔE +64 ± 3 kJ/mol, barrier 223 ± 3 kJ/mol

O=[C:2]([NH2:1])[NH:3]OC(F)(F)F>>FC(F)(F)O[NH2:3].O=[C:2]=[NH:1]
broken N1–H4, C2–N3; formed N3–H4
ΔE +79 ± 3 kJ/mol, barrier 232 ± 3 kJ/mol

NC(=[O:1])[NH:2]O[C:3](F)(F)[F:4]>>NC1=[N:2]O[C:3](F)(F)[O:1]1.[FH:4]
broken N2–H5, C3–F4; formed O1–C3, F4–H5
ΔE +69 ± 3 kJ/mol, barrier 263 ± 3 kJ/mol

O=[C:2]([NH2:1])[NH:3][O:4]C(F)(F)F>>FC(F)(F)[OH:4].O=[C:2]=[N:3][NH2:1]
broken N1–C2, N3–O4, N3–H5; formed N1–N3, O4–H5
ΔE +50 ± 3 kJ/mol, barrier 303 ± 3 kJ/mol